Isomers by computed energy, kcal/mol (gas phase, no zero-point energy; best shapes found; from a machine-learned potential)

C/N=C1\N=CCO1  0.0
CC1=NOCC=N1  28.7 ± 0.5
CC1=NC=CON1  36.1 ± 0.5
C=C1N=CCON1  41.6 ± 0.5
C=C/N=C(/C)N=O  54.2 ± 2.1
CC1=N[OH+]C=C[N-]1  73.6 ± 0.5

---

FC(F)(F)c1cn[nH]n1  0.0
FC(F)(F)c1cnn[nH]1  5.4 ± 0.6
FC(F)(F)C1C=NN=N1  29.4 ± 0.6

---

C/C=C/C1=COBC1  0.0
CC1BCC(C=O)=C1  27.8 ± 0.6
BCC(=C=O)/C=C/C  54.5 ± 0.6
CCC1BCC1=C=O  58.1 ± 0.6
B[C@H]1C(=O)[C@@H]1/C=C/C  68.5 ± 0.6

---

c1coc(-n2nccn2)c1  0.0
c1coc(-n2ccnn2)c1  2.4 ± 0.7
[N-]=[N+]=C/C=N\c1ccco1  19.9 ± 0.7
O=CC=C=Cn1ccnn1  33.4 ± 0.7

---

CNC(C)(Cl)C(C)(C)N  0.0
CNC(CCl)C(C)(C)N  6.1 ± 0.6
C[NH2+]C([CH-]Cl)C(C)(C)N  60.6 ± 0.6

---

O=CN1CSCO1  0.0
C1=NOCSCO1  11.5 ± 0.5
C=[S+]CO/C=N\[O-]  68.0 ± 2.1
C1=[S+]CO[N-]CO1  74.4 ± 2.1